Ring closure (ring of 4): 12 computed examples (gas phase, electronic energies; closed-shell steps only)

(reaction energy; kcal/mol)
C=C(C)C(=S)OC>>COC1=C(C)CS1  15.5 ± 0.5
COC1=C(/C=C(\C)S)N1>>CO[C@]12NC1=C[C@]2(C)S  41.0 ± 0.6
C=C(N=C=S)C(=O)F>>O=C(F)C1=NC(=S)C1  28.1 ± 0.6
C#CC1(C)OCN1C>>CC12[C-]=C[N+]1(C)CO2  48.7 ± 0.6
C=C(NCC)/C(Cl)=C/C>>CCNC1=C(Cl)C(C)C1  5.5 ± 0.6
C=C(N)N=C=O>>NC1=NC(=O)C1  4.2 ± 0.4
N/N=N/C(Br)=C1\CN1>>NN1N=C(Br)C12CN2  5.1 ± 0.6
C=CC(=C)B(N)C(C)S>>CC(S)B(N)C1=CCC1  7.5 ± 0.6
C=C(C)N=C=C=S>>CC1=NC(=C=S)C1  -11.2 ± 2.1
C=C(/N=C\NC)C(C)=S>>CN/C=N\C1=C(C)SC1  3.2 ± 0.7
C=C=C(SC)C(=C)O>>C=C1CC(O)=C1SC  -8.3 ± 0.6
CC=C=C(Cl)C(=O)OC>>C/C=C1\OC(OC)=C1Cl  28.6 ± 0.6